Calculated reactions (gas phase, electronic energies; from a machine-learned potential, ±2 kJ/mol)

CC1=C(CCl)C1C
- C=C1C(=C)C1C.Cl: activation energy 184 kJ/mol  (loss of hydrogen chloride)
- C=C1[C@@H](C)[C@@]1(C)Cl: activation energy 205 kJ/mol  ([1,3] shift of a group)
- C.C=C1C=C1CCl: activation energy 388 kJ/mol  (loss of methane)